Lowest calculated barriers found (gas phase, electronic energies; products apart)

From CCC1=C(C(C)C)CCCS1
→ C=C.C=C(C(=S)CC)C(C)C: barrier 54.7 ± 0.8 kcal/mol, ΔE +42.2 ± 0.8 kcal/mol  (retro-[4+2] cycloaddition)
→ C.C/C=C1\CCCS\C1=C\C: barrier 80.3 ± 2.1 kcal/mol, ΔE +20.2 ± 0.8 kcal/mol  (loss of methane)
→ CC[C@@H]1SCCC[C@@]12C[C@@H]2C: barrier 89.0 ± 2.2 kcal/mol, ΔE +8.4 ± 0.8 kcal/mol